Isomers by computed energy, kcal/mol (gas phase, electronic energies; best shapes found; ±0.6 kcal/mol)

isomer,energy
C/[NH+]=C(/CO)N(C)[SiH2][O-],0
CN1[SiH2]ONC1(C)CO,19
CN[SiH2]ON/C(C)=C/O,27
CN1[SiH-]O[NH2+]C1(C)CO,61

isomer,energy
CC1(C)CSC(CS)C1,0
CS[C@H]1CSC[C@@H](C)C1,1
C[C@H]1CCS[C@H](CS)C1,1
CSC1CSC(C)(C)C1,2
C=C(C)CC(S)CSC,22
C=C(C)CC(CS)SC,22